Calculated relative energies of isomers, kcal/mol (electronic energies, gas phase; best shapes found; machine-learned potential, ±0.6 kcal/mol)

O=C1O[C@H]2S[C@@H]1[C@H]2Cl  0.0
O=C(/C=C\Cl)OC=S  3.8
O=C(C=S)O/C=C\Cl  12.7
O=C1O[C]SC1CCl  23.5

---

CCCC/C(N)=C\C=N\N  0.0
CCCC/C(N)=C/[CH-][NH+]=N  18.8
CCCCC(N)=C=CNN  26.3
CCCCC([NH-])=C=C[NH2+]N  69.8